Substitution at carbon: 9 computed examples (electronic energies, gas phase; relative to separate molecules; products apart, ions in contact; closed-shell steps only)

barrier, reaction energy in kJ/mol
C=[N+](C)[O-].N#COc1ccccc1 | C=[N+](C)Oc1ccccc1.N#C[O-] | 176 ± 4 | +41 ± 4
CNC.CSC#N | C[NH+](C)C.N#C[S-] | 223 ± 2 | -65 ± 2
C=[N+](C)[O-].N#Cc1ccncc1 | C=N[O-].C[N+]#Cc1ccncc1 | 300 ± 9 | +260 ± 9
C=CN(C)C.CS(=O)(=O)C#N | CCC=[N+](C)C.N#CS(=O)[O-] | 260 ± 4 | -71 ± 3
C=C(C)C(C)=O.[CH2-][S+](C)C | C=[O+][C-](C)C(=C)C.CSC | 190 ± 9 | +64 ± 9
C=[N+](C)[O-].N#Cc1ccc(C(F)(F)F)cc1 | C=[N+](C)Oc1ccc(C(F)(F)F)cc1.[C-]#N | 323 ± 5 | +193 ± 5
CSC#N.N | C[NH3+].N#C[S-] | 257 ± 2 | -10 ± 2
C#N.C=[N+](C)[O-] | C#[N+]C.C=N[O-] | 339 ± 9 | +262 ± 9
CS.N#C[N+](=O)[O-] | CO[N+](=O)C#N.[SH-] | 253 ± 9 | +183 ± 9